Loss of ethanol, calculated (electronic energies, gas phase; products apart; closed-shell steps only; machine-learned potential, ±0.7 kcal/mol)

reaction energy, barrier in kcal/mol
- CCOC(C)(O)CC → CCC(C)=O.CCO: 10, 44
- CCOC(=O)C(C)(S)C=N → CC1(C=N)SC1=O.CCO: 33, 46
- CCO[C@H](NO)O[C@@H](C)O → CC(O)O/C=N\O.CCO: 9, 56
- CCOC(C)(O)CC → C=C(O)CC.CCO: 22, 67
- CC(=O)C(O)CCO → CC(=O)C=O.CCO: 21, 98
- CCC(=O)C(O)CCO → CCC(=O)C=O.CCO: 21, 98
- O=C(Cc1ccncc1)C(O)CCO → CCO.O=CC(=O)Cc1ccncc1: 21, 98
- N#CCCC(=O)C(O)CCO → CCO.N#CCCC(=O)C=O: 22, 98
- O=C(CS)C(O)CCO → CCO.O=CC(=O)CS: 21, 99
- Nc1ccc(CC(=O)C(O)CCO)cc1 → CCO.Nc1ccc(CC(=O)C=O)cc1: 22, 101